Calculated start, saddle point and product (electronic energies, gas phase; machine-learned potential, ±0.6 kcal/mol)

CCCC(=O)SC(C)=O → CCCC(=O)OC(C)=S ([1,3] shift of a group)

Reactant (Å):
C -0.3 -2.1 -1.6
C -0.7 -0.8 -2.2
C -0.5 0.3 -1.1
C 1.0 0.6 -0.8
O 1.9 0.3 -1.5
S 1.4 1.5 0.8
C 0.3 0.8 2.0
C 0.4 1.7 3.3
O -0.4 -0.1 1.9
H -0.5 -2.9 -2.4
H 0.7 -2.2 -1.4
H -0.9 -2.4 -0.7
H -1.7 -0.7 -2.5
H -0.1 -0.5 -3.0
H -0.8 1.3 -1.4
H -1.0 0.1 -0.2
H 0.1 1.1 4.1
H -0.3 2.5 3.2
H 1.3 2.1 3.4

Transition state (Å), 18.1 kcal/mol above it:
C -1.0 -1.9 -1.0
C -0.9 -0.7 -2.0
C -0.5 0.6 -1.3
C 0.9 0.5 -0.8
O 1.9 0.1 -1.2
S 1.1 2.4 0.5
C 0.9 1.1 1.5
C 0.8 1.2 3.0
O 0.7 -0.1 1.0
H -1.3 -2.8 -1.5
H 0.0 -2.1 -0.6
H -1.7 -1.7 -0.2
H -1.9 -0.6 -2.4
H -0.2 -1.0 -2.8
H -0.5 1.4 -2.0
H -1.2 0.8 -0.5
H 0.5 0.2 3.4
H 0.1 1.9 3.3
H 1.8 1.4 3.4

Product (Å), at 4.6 kcal/mol:
C -1.0 -2.0 -0.9
C -0.8 -0.9 -1.9
C -0.4 0.4 -1.3
C 1.0 0.3 -0.7
O 2.0 0.0 -1.2
S 0.7 2.9 0.6
C 0.8 1.5 1.4
C 0.8 1.2 2.9
O 1.0 0.3 0.8
H -1.3 -2.9 -1.4
H -0.1 -2.2 -0.4
H -1.7 -1.7 -0.1
H -1.8 -0.7 -2.4
H -0.1 -1.2 -2.7
H -0.3 1.2 -2.0
H -1.1 0.8 -0.5
H -0.0 0.5 3.1
H 0.6 2.2 3.4
H 1.7 0.8 3.2

Bond lengths, start to saddle to product (Å; atoms in order): C4–S6 1.83, 2.28, 2.92; C4–O9 3.12, 1.82, 1.42